Computed activation energies (gas phase, electronic energies; closed-shell steps only)

reaction, barrier (kcal/mol)
C=C(C)C(O)=C(C)C -> CC1=C(O)C(C)(C)C1 | 42.5 ± 0.3
C=C(C)C(O)=C(C)C -> C=C(C)C(=O)C(C)C | 59.2 ± 0.3
C=C(C)C(O)=C(C)C -> CC1CC(C)(C)C1=O | 76.8 ± 2.0
CCCOC(O)(F)NS -> CCCOC(=O)NS.F | 21.2 ± 0.6
CCCOC(O)(F)NS -> CCCO/C(O)=N/S.F | 38.2 ± 0.6
CCCOC(O)(F)NS -> CCCO.O=C(F)NS | 41.8 ± 0.6
CCCOC(O)(F)NS -> CCCO.O/C(F)=N\S | 60.6 ± 0.6
CCCOC(O)(F)NS -> CCCO/C(F)=N/S.O | 63.0 ± 0.7
CC1=CCOB(O)C1 -> C=CC(=C)C.O=BO | 50.9 ± 0.6
CC1=CCOB(O)C1 -> CC1=CC=[O+][BH-](O)C1 | 71.4 ± 0.6
CC1=CCOB(O)C1 -> CC1=CC[OH+][B-](O)=C1 | 85.4 ± 0.6
CCC(N)(Cl)C1=NCN1O -> C=N/C(=N/O)C(N)(Cl)CC | 23.0 ± 0.7
CCC(N)(Cl)C1=NCN1O -> C=NO.CCC(N)(Cl)C#N | 60.1 ± 2.1
CCC(N)(Cl)C1=NCN1O -> C=C.N/C(Cl)=C1/NCN1O | 65.3 ± 0.7
C[C@@H](N)[C@H](N)C(N)=O -> C[C@@H](N)[C@H](N)C(=N)O | 50.2 ± 0.6
C[C@@H](N)[C@H](N)C(N)=O -> CC=N.N/C=C(/N)O | 51.8 ± 0.6
C[C@@H](N)[C@H](N)C(N)=O -> C=CN.N/C=C(/N)O | 67.0 ± 0.6
C[C@@H](N)[C@H](N)C(N)=O -> CC(N)C=N.N[C]O | 68.5 ± 0.6
C[C@@H](N)[C@H](N)C(N)=O -> CC(N)/C(N)=C(\[NH3+])[O-] | 69.3 ± 0.6
C[C@@H](N)[C@H](N)C(N)=O -> CC(N)/C(N)=C(\N)O | 72.5 ± 0.6
C[C@@H](N)[C@H](N)C(N)=O -> C=CC(N)C(N)=O.N | 75.1 ± 0.6
C[C@@H](N)[C@H](N)C(N)=O -> CCN.N=CC(N)=O | 110.2 ± 0.6
C=C(O)C(C)(O)N=S -> C=C(O)/[N+]([S-])=C(\C)O | 25.3 ± 2.1
C=C(O)C(C)(O)N=S -> C[C@@]1(O)N2SC[C@@]21O | 27.5 ± 2.1
C=C(O)C(C)(O)N=S -> CC1(O)C(=O)CN1S | 28.3 ± 2.1
CC1(C(=O)Br)CCCC1=O -> CC1(Br)CCCC(=O)C1=O | 67.3 ± 0.7
CC1(C(=O)Br)CCCC1=O -> CC1(Br)CCCC1=O.[C-]#[O+] | 69.6 ± 0.7
CC1(C(=O)Br)CCCC1=O -> C=CCC(=O)/C(C)=C(\O)Br | 72.1 ± 0.7
CC1(C(=O)Br)CCCC1=O -> C=C(CCCC=O)C(=O)Br | 73.4 ± 0.7
CC1(C(=O)Br)CCCC1=O -> CC1(Br)C(=O)CCCC1=O | 87.0 ± 0.8
CC1(C(=O)Br)CCCC1=O -> C/C(=C/CCC=O)C(=O)Br | 88.2 ± 0.8
CCN(C)C(=O)C(C)(N)Cl -> CCN(C)C(=O)C(C)=N.Cl | 18.8 ± 0.7
CCN(C)C(=O)C(C)(N)Cl -> C/N=C(\O)C(C)(N)Cl.C=C | 64.2 ± 0.7
CC(=O)N/C=C\Cl -> C/C(O)=N\C=C/Cl | 46.2 ± 0.5
CC(=O)N/C=C\Cl -> CC1(Cl)NC=CO1 | 55.1 ± 0.5
CC(=O)N/C=C\Cl -> C=C(O)N/C=C\Cl | 68.5 ± 0.5
CC(=O)N/C=C\Cl -> CC(=N)O/C=C\Cl | 68.6 ± 0.5
CC(=O)N/C=C\Cl -> C=C=O.N/C=C\Cl | 80.5 ± 0.5
CC(=O)N/C=C\Cl -> C=C=O.N=CCCl | 83.0 ± 0.5
CC(=O)N/C=C\Cl -> CC1=NCC(Cl)O1 | 87.2 ± 0.5
CC(=O)N/C=C\Cl -> C.O=C=N/C=C\Cl | 88.3 ± 0.5
[SiH3]/C=C\Cl -> C#C.[SiH3]Cl | 56.2 ± 0.3
[SiH3]/C=C\Cl -> [SiH2]=CCCl | 77.2 ± 0.3
[SiH3]/C=C\Cl -> [H][H].[SiH2]=C=CCl | 97.6 ± 0.3
O=[N+]([O-])/C=C\Cl -> [O-][N+]1=CC(Cl)O1 | 52.4 ± 0.5
O=[N+]([O-])/C=C\Cl -> O=NO/C=C\Cl | 56.6 ± 0.4
O=[N+]([O-])/C=C\Cl -> [O-][N+](O)=C=CCl | 59.5 ± 0.4
CO/C=C/Cl -> [CH2-]/[O+]=C\CCl | 60.0 ± 0.4
CO/C=C/Cl -> C[OH+]/C=[C-]/Cl | 78.0 ± 0.4
CO/C=C/Cl -> C#COC.Cl | 85.5 ± 0.4